[1,5] hydrogen shift, calculated (gas phase, no zero-point energy; closed-shell steps only; from a machine-learned potential)

reaction energy, barrier in kJ/mol
C/C=C/N=C1\C=CC1 → C/C=C/NC1=CC=C1: 158 ± 3, 357 ± 2
CC1=C(S)CC(N)=C1CN → CC1=C(CN)C(N)C=C1S: 38 ± 3, 153 ± 3
CC(N)C#CC(=O)F → CC(N)=C=C=C(O)F: 106 ± 2, 277 ± 2
N=C1CONC(=S)C1 → [NH2+]=C1CON=C([S-])C1: 117 ± 2, 281 ± 2
C/N=C(\C=O)CC(C)(F)Br → C=N/C(=C\O)CC(C)(F)Br: -1 ± 3, 144 ± 3
C/C=C(\C(O)=C=S)C1(C)CO1 → C=C/C(=C(/O)C=S)C1(C)CO1: -63 ± 3, 90 ± 3
CC#C/N=C1/CCC1C[SiH2]C → CC=C=NC1=C(C[SiH2]C)CC1: -31 ± 3, 207 ± 3
C=C(OC(C)C)SPS → C/C(OC(C)C)=[S+]\P[S-]: 27 ± 3, 54 ± 3
CN(C)C/C(N=O)=N/N → CN(C)C/C(N=N)=N\O: -30 ± 9, 198 ± 9